Calculated reactions (gas phase, electronic energies; relative to separate molecules)

CC(C=[CH2:3])=[CH2:2].COCOC[SiH3:1]>>COCOC[SiH2:1][CH2:2]/C(C)=C\[CH3:3]
broken Si1–H4; formed Si1–C2, H4–C3
barrier 134 ± 3 kJ/mol, energy change -129 ± 3 kJ/mol

C=C[C:4](C)=[CH2:3].COCO[CH2:1]C#[CH:2]>>C=C[C:4](C)([CH:2]=C=[CH:1]OCOC)[CH3:3]
broken C1–H5; formed C2–C4, H5–C3
barrier 144 ± 2 kJ/mol, energy change -102 ± 2 kJ/mol

C=[CH:4]C(C)=[CH2:3].COCOC[C:1]#[CH:2]>>C=[C:4]=C(C)[CH2:3][C:1](COCOC)=[CH2:2]
broken C4–H5; formed C1–C3, C2–H5
barrier 198 ± 2 kJ/mol, energy change -105 ± 2 kJ/mol

C#CCOCO[CH3:1].CC(C=[CH2:3])=[CH2:2]>>C#CCOCO[CH2:1][CH2:2]/C(C)=C\[CH3:3]
broken C1–H4; formed C1–C2, H4–C3
barrier 227 ± 9 kJ/mol, energy change -92 ± 2 kJ/mol

C=C(C)[CH:3]=[CH2:4].COCO[CH2:1][Cl:2]>>C=C(C)[CH:3]([CH2:1]OCOC)[CH2:4][Cl:2]
broken C1–Cl2; formed C1–C3, Cl2–C4
barrier 224 ± 3 kJ/mol, energy change -68 ± 3 kJ/mol

C=C(C)[CH:2]=[CH2:3].COCO[CH2:1]Cl>>C=C(C)[C@@H:2]([C@@H:1](Cl)OCOC)[CH3:3]
broken C1–H4; formed C1–C2, H4–C3
barrier 262 ± 9 kJ/mol, energy change -91 ± 3 kJ/mol